Partners for FC(F)(F)C1=CC1: lowest computed barriers found (gas phase, no zero-point energy; relative to separate molecules)

| partner | products | barrier (kcal/mol) | reaction energy (kcal/mol) |
|---|---|---|---|
| boron trifluoride | FB(F)[C@@]1(C(F)(F)F)C[C@H]1F | 27.5 ± 0.8 | -10.5 ± 0.8 |
| dimethylamine | C[NH+](C)C1C[C-]1C(F)(F)F | 11.1 ± 0.7 | 1.1 ± 0.7 |
| borane | B/C=C(\C)C(F)(F)F | 7.3 ± 0.6 | -73.0 ± 0.6 |
| hydrazine | N[NH2+]C1(C(F)(F)F)[CH-]C1 | 25.5 ± 0.7 | 12.9 ± 0.7 |
| hydrogen chloride | FC(F)(F)[C@@H]1C[C@H]1Cl | 37.8 ± 0.6 | -46.3 ± 0.6 |
| N,N-dimethylvinylamine | C=C([C@@H]1C[C@H]1N(C)C)C(F)(F)F | 36.8 ± 2.2 | -50.9 ± 0.8 |
| hydrogen bromide | C=C(CBr)C(F)(F)F | 26.4 ± 0.6 | -53.3 ± 0.6 |
| hydroxyborane | OB[C@@H]1C[C@H]1C(F)(F)F | 8.0 ± 0.6 | -68.8 ± 0.6 |
| formonitrile oxide | FC(F)(F)[C@@]12C=NO[C@@H]1C2 | 6.8 ± 0.7 | -72.7 ± 0.7 |
| pyridine | FC(F)(F)[C@@]12C[C@@H]1[C@H]1C=C[C@@H]2C=N1 | 15.5 ± 0.9 | -32.8 ± 0.9 |